Calculated reactions, lowest barriers found (gas phase, no zero-point energy; relative to the pair in contact; products in contact; from a machine-learned potential, ±0.7 kcal/mol)

From C=[N+]([O-])[O-].ClC/C=C/CCl

| product | barrier (kcal/mol) | reaction energy (kcal/mol) | kind |
|---|---|---|---|
| O=[N+]([O-])CC/C=C/CCl.[Cl-] | 13.2 | -38.5 | substitution at carbon |
| C=CC(CCl)C[N+](=O)[O-].[Cl-] | 16.2 | -34.9 |  |
| C=[N+]([O-])OC/C=C/CCl.[Cl-] | 18.3 | -6.6 | substitution at carbon |
| C=CC(CCl)O[N+](=C)[O-].[Cl-] | 20.9 | -11.4 |  |
| C[N+](=O)[O-].ClC/[C-]=C/CCl | 31.6 | 29.4 | hydrogen transfer between molecules |